Loss of isocyanic acid: 6 computed examples (gas phase, electronic energies; closed-shell steps only; machine-learned potential, ±0.03 eV)

(barrier; eV)
C/C(=C/C(N)=O)c1cccs1 → C=C(C)c1cccs1.N=C=O: 2.98
N#COC(O)COOO → N=C=O.O=CCOOO: 0.87
N#COC(O)COOO → N=C=O.O/C=C\OOO: 1.39
C/C([SiH3])=C\C(N)=O → C=C(C)[SiH3].N=C=O: 3.32
C=C(C)C(N)=O → C=CC.N=C=O: 3.45
CC(S)(S)CNOC#N → CC(S)(S)C=N.N=C=O: 0.84